Loss of formaldehyde, calculated barrier and reaction energy (gas phase, no zero-point energy; products apart, ions in contact; closed-shell steps only; machine-learned potential)

(barrier, reaction energy; kcal/mol)
C/N=C(NOC)/C(C)=C\F>>C=O.CNC(=N)/C(C)=C\F  38.1 ± 0.7  -30.1 ± 0.7
C=NC(C=N)(OC)OCC>>C=O.CCO/C(C=N)=N\C  46.1 ± 0.7  +8.2 ± 0.7
CC(C)=C=C(N)CO>>C=O.CC(C)C#CN  48.8 ± 0.6  +26.5 ± 0.6
C#CC#CC(F)OCO>>C#CC#CC(O)F.C=O  52.1 ± 0.6  +14.9 ± 0.6
S=CC1=NOCO1>>C=O.O=C=NC=S  52.7 ± 0.5  -23.4 ± 0.5
OCOC1=C=CC=CCO1>>C=O.OC1=C=CC=CCO1  53.3 ± 0.4  +11.7 ± 0.4
COC1(Br)C=C1F>>C=O.FC1=C(Br)C1  53.7 ± 0.5  +19.8 ± 0.5
COB[C@]1(SCO)C[C@@H]1C>>C=O.COB[C@]1(S)C[C@@H]1C  53.8 ± 0.7  +20.8 ± 0.7
COC/[O+]=C(\C)OCC(=O)SC>>C=O.CO/C(COC(C)=O)=[S+]\C  67.5 ± 0.8  +14.4 ± 0.8
CC/C(=C/OC)CF>>C=C(CC)CF.C=O  79.0 ± 0.6  +11.6 ± 0.6
BC(=C)C(C)CO>>BC(=C)CC.C=O  91.4 ± 0.5  +19.6 ± 0.5
CC(C)(CO)SC(=C=O)C[SiH3]>>C=O.CC(C)SC(=C=O)C[SiH3]  93.6 ± 0.8  +20.6 ± 0.8